Calculated reactions (electronic energies, gas phase; closed-shell steps only; ±0.03 eV)

# C#CCC[C@@H](O)[C@H](O)CN

| product | barrier (eV) | kind |
|---|---|---|
| C=C1CC[C@H]([C@H](O)CN)O1 | 2.78 |  |
| C#CC/C=C\C(O)CN.O | 3.26 | loss of water |
| C#CCC/C=C(/O)CN.O | 3.54 | loss of water |
| NC[C@@H](O)[C@H]1CCC=CO1 | 3.56 |  |
| NC[C@H]1OC=CCC[C@H]1O | 3.61 |  |
| C#CCC.NCC(O)C=O | 4.07 |  |

---

# C#C[C@@H](O)[C@H](O)C[SiH3]

| product | barrier (eV) | kind |
|---|---|---|
| C=C=CO.O=CC[SiH3] | 2.01 |  |
| C=C1[SiH2]C[C@@H](O)[C@@H]1O | 2.19 |  |
| C=C=CO.O/C=C/[SiH3] | 2.43 |  |
| C=C1O[C@H]1[C@H](O)C[SiH3] | 3.31 |  |
| C=C1O[C@H](C[SiH3])[C@@H]1O | 3.42 |  |
| C#CC(O)C=O.C[SiH3] | 3.78 |  |